Calculated start, saddle point and product (gas phase, no zero-point energy; ±2 kJ/mol)

PCC1(Cl)COCN1 → Cl.PCC1=NCOC1 (loss of hydrogen chloride)

17
reactant, positions in Å
P -0.501 1.747 1.982
C 0.399 0.261 1.317
C -0.151 -0.215 -0.010
Cl -1.914 -0.748 0.291
C -0.165 0.800 -1.147
O -0.031 0.032 -2.335
C 0.185 -1.318 -1.985
N 0.605 -1.263 -0.592
H -1.433 1.077 2.798
H 0.403 1.986 3.041
H 1.433 0.558 1.139
H 0.400 -0.564 2.027
H -1.081 1.382 -1.173
H 0.693 1.470 -1.045
H 0.973 -1.733 -2.611
H -0.744 -1.888 -2.115
H 0.522 -2.142 -0.101

17
transition state, 65 kJ/mol above the reactant
P -0.746 1.462 1.902
C 0.615 0.304 1.303
C 0.424 -0.055 -0.106
Cl -2.166 -1.178 0.627
C 0.190 0.895 -1.239
O 0.315 0.075 -2.390
C -0.008 -1.230 -1.994
N 0.411 -1.248 -0.586
H -1.446 0.536 2.683
H 0.039 1.977 2.963
H 1.542 0.881 1.366
H 0.694 -0.585 1.920
H -0.822 1.295 -1.116
H 0.909 1.709 -1.291
H 0.555 -1.940 -2.591
H -1.082 -1.430 -1.999
H 0.171 -2.024 0.026

17
product, 0 kJ/mol relative to the reactant
P -0.921 1.454 1.806
C 0.581 0.523 1.194
C 0.360 0.127 -0.222
Cl -0.942 -2.842 1.775
C 0.600 1.040 -1.390
O 0.247 0.246 -2.504
C -0.248 -1.000 -2.022
N -0.109 -1.003 -0.580
H -1.717 0.311 2.034
H -0.501 1.548 3.150
H 1.430 1.204 1.258
H 0.771 -0.354 1.808
H -0.023 1.938 -1.328
H 1.647 1.347 -1.454
H 0.327 -1.816 -2.456
H -1.301 -1.115 -2.287
H -0.607 -2.163 0.700

Changing bonds at start, saddle and product (Å; atoms numbered as listed): C3–Cl4 1.87, 2.92, 3.81; N8–H17 1.01, 1.02, 1.80; Cl4–H17 2.83, 2.56, 1.32